Calculated reactions, lowest barriers found (electronic energies, gas phase)

CC1=C(N)C(=N)CPC1

| product | barrier (kcal/mol) | reaction energy (kcal/mol) | kind |
|---|---|---|---|
| C[C@@H]1CP2CC(=N)[C@]12N | 51 ± 2 | 19 ± 1 |  |
| C[C@@H]1CP2CC(=N)[C@@]12N | 55 ± 2 | 19 ± 1 |  |
| CC1=C(N)C2(N)CP2C1 | 64 ± 2 | 7 ± 1 |  |
| CC1=C(N)C(N)=CPC1 | 66 ± 1 | 4 ± 1 | [1,3] hydrogen shift |
| C/C(=[C-]\[NH3+])CPCC#N | 72 ± 1 | 66 ± 1 |  |
| CC(=C=N)CPC[C]N | 75 ± 1 | 71 ± 1 |  |
| C=C1CPCC(N)=C1N | 85 ± 1 | 6 ± 1 | [1,5] hydrogen shift |
| CPC/C(C)=C(/N)C#N | 105 ± 1 | 7 ± 1 |  |